Calculated reaction energies (gas phase, electronic energies; relative to separate molecules; products apart, ions in contact; machine-learned potential)

Reactant: C=CCC1=CC(=O)NC1=O.NO
Product: C=CCC1=CC(O)(ON)NC1=O
Reaction energy: -7 ± 4 kJ/mol

Reactant: C=CCC1=CC(=O)NC1=O.NO
Product: C=CCC1(ON)CC(=O)NC1=O
Reaction energy: -70 ± 4 kJ/mol

Reactant: C=CCC1=CC(=O)NC1=O.NO
Product: O=C1C=C(CCCNO)C(=O)N1
Reaction energy: -94 ± 4 kJ/mol

Reactant: C=CCC1=CC(=O)NC1=O.NO
Product: C=CC/C=C/C(=O)NC(=O)NO
Reaction energy: -11 ± 4 kJ/mol

---

Reactant: NO.O=C1C=C(Cl)C(=O)N1
Product: NOC1(O)NC(=O)C=C1Cl
Reaction energy: -14 ± 3 kJ/mol

Reactant: NO.O=C1C=C(Cl)C(=O)N1
Product: O=C1NC(O)(NO)C=C1Cl
Reaction energy: -11 ± 3 kJ/mol

Reactant: NO.O=C1C=C(Cl)C(=O)N1
Product: NOC1(O)C=C(Cl)C(=O)N1
Reaction energy: -10 ± 3 kJ/mol

Reactant: NO.O=C1C=C(Cl)C(=O)N1
Product: NOC(=O)/C(Cl)=C\C(N)=O
Reaction energy: -23 ± 3 kJ/mol

---

Reactant: NC1=CC(=O)NC1=O.NO
Product: NC1=CC(O)=NC1=O.NO
Reaction energy: 78 ± 3 kJ/mol

Reactant: NC1=CC(=O)NC1=O.NO
Product: NOC1(O)NC(=O)C=C1N
Reaction energy: 0 ± 3 kJ/mol

Reactant: NC1=CC(=O)NC1=O.NO
Product: NOC1(N)CC(=O)NC1=O
Reaction energy: -50 ± 3 kJ/mol

Reactant: NC1=CC(=O)NC1=O.NO
Product: NC(=O)/C=C(/N)C(=O)NO
Reaction energy: -12 ± 3 kJ/mol

---

Reactant: N#CC1=CC(=O)NC1=O.NO
Product: N#CC1=C([O-])NC(=O)C1[NH2+]O
Reaction energy: 18 ± 3 kJ/mol

Reactant: N#CC1=CC(=O)NC1=O.NO
Product: N#CC1=CC(=O)NC1(O)NO
Reaction energy: -22 ± 3 kJ/mol

Reactant: N#CC1=CC(=O)NC1=O.NO
Product: N#CC1=CC(O)(ON)NC1=O
Reaction energy: -17 ± 3 kJ/mol

Reactant: N#CC1=CC(=O)NC1=O.NO
Product: N=C=C1C(=O)NC(=O)C1ON
Reaction energy: 13 ± 3 kJ/mol

---

Reactant: NO.O=C1C=C(F)C(=O)N1
Product: O=C1NC(O)(NO)C=C1F
Reaction energy: -13 ± 3 kJ/mol

Reactant: NO.O=C1C=C(F)C(=O)N1
Product: NOC1(F)CC(=O)NC1=O
Reaction energy: -104 ± 3 kJ/mol

Reactant: NO.O=C1C=C(F)C(=O)N1
Product: NO[C@H]1C(=O)NC(=O)[C@@H]1F
Reaction energy: -52 ± 3 kJ/mol

---

Reactant: O=C1C=C(c2ccco2)C(=O)N1.c1c[nH]cn1
Product: O=C1NC(=O)[C@@]2(c3ccco3)[C@H]3C=N[C@H](N3)[C@@H]12
Reaction energy: 0 ± 5 kJ/mol

---

Reactant: C=CC(=C)C.CP(C)C1=CC(=O)NC1=O
Product: CC1=CCOC2(C=C(P(C)C)C(=O)N2)C1
Reaction energy: -53 ± 4 kJ/mol

Reactant: C=CC(=C)C.CP(C)C1=CC(=O)NC1=O
Product: C=C(C)CCOC1=NC(=O)C=C1P(C)C
Reaction energy: 30 ± 4 kJ/mol

---

Reactant: C=CC(=C)C.CC#CC1=CC(=O)NC1=O
Product: C=C[C@]1(C)CC(C)=C=C2C(=O)NC(=O)[C@H]21
Reaction energy: -43 ± 4 kJ/mol

---

Reactant: C=CC(=C)C.O=C1C=C(OC(F)(F)F)C(=O)N1
Product: CC1=CC[C@H]2C(=O)NC(=O)[C@@]2(OC(F)(F)F)C1
Reaction energy: -193 ± 5 kJ/mol

Reactant: C=CC(=C)C.O=C1C=C(OC(F)(F)F)C(=O)N1
Product: C=CC(=C)CC1(OC(F)(F)F)CC(=O)NC1=O
Reaction energy: -100 ± 5 kJ/mol

Reactant: C=CC(=C)C.O=C1C=C(OC(F)(F)F)C(=O)N1
Product: CC1=CCC2(NC(=O)C=C2OC(F)(F)F)OC1
Reaction energy: -67 ± 5 kJ/mol

---

Reactant: C=CC(=C)C.NC(=O)C1=CC(=O)NC1=O
Product: CC1=CC[C@H]2C(=O)NC(=O)[C@@]2(C(N)=O)C1
Reaction energy: -194 ± 4 kJ/mol

Reactant: C=CC(=C)C.NC(=O)C1=CC(=O)NC1=O
Product: C=C[C@]1(C)C[C@@H]2C(=O)NC(=C2C(N)=O)O1
Reaction energy: 211 ± 4 kJ/mol

---

Reactant: CS.O=C1C=C(C(F)(F)F)C(=O)N1
Product: CS[C@H]1C(=O)NC(=O)[C@@H]1C(F)(F)F
Reaction energy: -112 ± 4 kJ/mol

Reactant: CS.O=C1C=C(C(F)(F)F)C(=O)N1
Product: C[S-].O=C1C=C(C(F)(F)F)C(O)=[NH+]1
Reaction energy: 178 ± 9 kJ/mol

Reactant: CS.O=C1C=C(C(F)(F)F)C(=O)N1
Product: C=C(C(=O)NC(=O)SC)C(F)(F)F
Reaction energy: -17 ± 4 kJ/mol

---

Reactant: C=CCC1=CC(=O)NC1=O.CS
Product: C=CC/C(=C/C(N)=O)C(=O)SC
Reaction energy: -3 ± 4 kJ/mol

Reactant: C=CCC1=CC(=O)NC1=O.CS
Product: C=CCC1(SC)CC(=O)NC1=O
Reaction energy: -95 ± 4 kJ/mol